Computed activation energies (gas phase, no zero-point energy; relative to separate molecules; closed-shell steps only; machine-learned potential)

reaction, barrier (kcal/mol)
NC1=C=N[C@@]2(CO)C[C@@H]12 >> NC1=CCC(CO)=N[C]1  9 ± 1
NC1=C=N[C@@]2(CO)C[C@@H]12 >> N=C1C=N[C@@]2(CO)C[C@@H]12  20 ± 1
NC1=C=N[C@@]2(CO)C[C@@H]12 >> C=C(/C=C(/N)C#N)CO  23 ± 2
C/N=C(/F)SCl.C=C1CPC1C >> C=N[C@@](F)(SCl)[C@]1(C)CP[C@@H]1C  42 ± 1
C/N=C(/F)SCl.C=C1CPC1C >> C/N=C\SCl.C=C1CP(F)C1C  61 ± 1
BC/C(C)=C(\O)C=C >> C/C=C(/O)C1(C)BC1  58 ± 1
B[C@@]12O[C@@H]1OC[C@](O)(F)N2C >> B[C@@]12O[C@@H]1OCC(=O)N2C.F  22 ± 1
B[C@@]12O[C@@H]1OC[C@](O)(F)N2C >> CN1[C@@](O)(F)CO[C@]12[BH2-][O+]=C2  29 ± 1
B[C@@]12O[C@@H]1OC[C@](O)(F)N2C >> B[C@@]1(NC)O[C@@H]1OCC(=O)F  33 ± 1
B[C@@]12O[C@@H]1OC[C@](O)(F)N2C >> B[C@]1(C=O)OC[C@](O)(F)N1C  69 ± 1
CC(S)N1OS1 >> CC(S)N=S=O  18 ± 2
CC(S)N1OS1 >> CC(S)[N+](=O)[S-]  25 ± 2
CC1(C(=O)ON)CCCOO1 >> CC(O)(CCC=O)C(=O)ON  45 ± 2
CC1(C(=O)ON)CCCOO1 >> C=C.C=O.CC(=O)C(=O)ON  60 ± 2
S=C1ON2NN12 >> [O-]C(=S)[N+]1=NN1  15 ± 2
S=C1ON2NN12 >> [S-]c1n[nH+]no1  16 ± 2
C=C1CC[C@@H](C)[C@H]1CC >> C=CCC/C(C)=C/CC  65 ± 1
C=C1CC[C@@H](C)[C@H]1CC >> C/C=C\C/C(C)=C/CC  82 ± 2
C=C1CC[C@@H](C)[C@H]1CC >> C#CCCC(C)CCC  111 ± 1